Computed reactions and their energies (electronic energies, gas phase; reactants and products apart; from a machine-learned potential, ±0.7 kcal/mol)

reactant: C=[C:1]=[CH:2]/N=C\O.[O-]c1c[n+]#[c:3]o1
product: C=[C:1]1[C@@H:2](/N=C\O)[C@@:3]12N=CC(=O)O2
bonds: formed C1-C3, C2-C3
reaction energy: -72.5 kcal/mol

reactant: C=[C:1]=C/N=[CH:2]\O.c1o[c:4]([O-:3])c[n+]#1
product: C=[C:1]1C=N[C@@H:2](O)[O:3][C@@:4]12[CH-][N+]#CO2
bonds: formed C1-C4, C2-O3
reaction energy: -37.2 kcal/mol

---

reactant: N=NCCO[OH:1].O=c1ooo[c:2]1=[O:3]
product: N=NCCO[O:1][C:2]1([OH:3])OOOC1=O
bonds: broken O1-H4; formed O1-C2, H4-O3
reaction energy: -9.5 kcal/mol

---

reactant: COC1=C[CH:1](N)[O:2][CH2:3][NH:4]1
product: COC(/C=[CH:1]/N)=[NH:4].[O:2]=[CH2:3]
bonds: broken C1-O2, C3-N4
reaction energy: 14.0 kcal/mol

reactant: COC1=CC(N)[O:1][CH2:2][NH:3]1
product: CO/C(=C/C(N)[OH:1])[N:3]=[CH2:2]
bonds: broken O1-C2, N3-H4; formed O1-H4
reaction energy: 10.0 kcal/mol

reactant: COC1=[CH:1][CH:2]([NH2:3])[O:4][CH2:5][NH:6]1
product: COC([CH2:1][CH:2]=[NH:3])=[NH:6].[O:4]=[CH2:5]
bonds: broken C2-O4, N3-H7, C5-N6; formed C1-H7
reaction energy: 17.2 kcal/mol

reactant: COC1=[CH:1]C(N)OC[NH:2]1
product: COC1=[N:2]COC(N)[CH2:1]1
bonds: broken N2-H3; formed C1-H3
reaction energy: -15.3 kcal/mol

reactant: CO[C:1]1=[CH:2]C([NH2:3])OCN1
product: CO[C@@H:1]1NCO[C@@H]2[C@H:2]1[NH:3]2
bonds: broken N3-H4; formed C1-H4, C2-N3
reaction energy: 17.6 kcal/mol

---

reactant: FC1=[C:4](F)O[NH:3]1.OO[C:2](Cl)=[CH2:1]
product: OO[C@@H:2](Cl)[CH2:1][C@:4]1(F)O[N:3]=C1F
bonds: broken N3-H5; formed C1-C4, C2-H5
reaction energy: -55.0 kcal/mol

reactant: C=C(Cl)O[OH:1].F[C:2]1=[C:3](F)ON1
product: C=C(Cl)O[O:1][C@:3]1(F)ON[C@H:2]1F
bonds: broken O1-H4; formed O1-C3, H4-C2
reaction energy: -46.8 kcal/mol